Easiest reactions found, calculated (electronic energies, gas phase; reactants and products apart; closed-shell steps only)

{
 "reactant": "C=CC(=C=N)C(C)F",
 "reactions_kcal_mol": [
  {
   "product": "CC(F)C1=CCC1=N",
   "reaction_energy": -1.8,
   "barrier": 37.7,
   "error": 0.6,
   "type": "ring closure (ring of 4)"
  },
  {
   "product": "C/C=C(\\C#N)C(C)F",
   "reaction_energy": -26.8,
   "barrier": 38.8,
   "error": 0.6,
   "type": "[1,5] hydrogen shift"
  },
  {
   "product": "C=CC(=C=N)C=C.F",
   "reaction_energy": 16.1,
   "barrier": 55.2,
   "error": 0.6,
   "type": "loss of hydrogen fluoride"
  },
  {
   "product": "C=C[C@@]1([C@@H](C)F)C=N1",
   "reaction_energy": 18.6,
   "barrier": 62.7,
   "error": 0.6
  },
  {
   "product": "C=CC#CN.C=CF",
   "reaction_energy": 40.7,
   "barrier": 67.5,
   "error": 0.6
  },
  {
   "product": "C/C=C1/C(=N)C1(C)F",
   "reaction_energy": 24.6,
   "barrier": 70.3,
   "error": 0.6
  }
 ]
}

{
 "reactant": "O=C1COC1(F)CCO",
 "reactions_kcal_mol": [
  {
   "product": "F.O=C1CO/C1=C/CO",
   "reaction_energy": 17.3,
   "barrier": 56.3,
   "error": 0.6,
   "type": "loss of hydrogen fluoride"
  },
  {
   "product": "C=CC1(F)OCC1=O.O",
   "reaction_energy": 15.2,
   "barrier": 68.9,
   "error": 0.6,
   "type": "loss of water"
  },
  {
   "product": "O=CCOC1(F)CCO1",
   "reaction_energy": 1.4,
   "barrier": 76.1,
   "error": 0.7
  },
  {
   "product": "O=C(F)CCO.[C]1CO1",
   "reaction_energy": 54.1,
   "barrier": 80.6,
   "error": 0.7
  },
  {
   "product": "OCCC1(F)OC=C1O",
   "reaction_energy": 19.3,
   "barrier": 81.2,
   "error": 0.6
  },
  {
   "product": "C=O.OCCC1(F)[C]O1",
   "reaction_energy": 77.0,
   "barrier": 90.0,
   "error": 0.7,
   "type": "loss of formaldehyde"
  },
  {
   "product": "C=O.CC1(F)OCC1=O",
   "reaction_energy": 19.2,
   "barrier": 97.0,
   "error": 0.7,
   "type": "loss of formaldehyde"
  }
 ]
}

{
 "reactant": "CC1=C(C)P1.COC#CS",
 "reactions_kcal_mol": [
  {
   "product": "COC(=C=S)[C@@]1(C)P[C@@H]1C",
   "reaction_energy": -54.2,
   "barrier": 14.5,
   "error": 0.7,
   "type": "addition"
  },
  {
   "product": "COC1=[C-][SH+]C2(C)PC12C",
   "reaction_energy": -19.6,
   "barrier": 22.9,
   "error": 0.7,
   "type": "[3+2] cycloaddition"
  }
 ]
}

{
 "reactant": "C=COC/[Si](O)=C1\\N=CCO1",
 "reactions_kcal_mol": [
  {
   "product": "C=COCC1([Si-]=[OH+])N=CCO1",
   "reaction_energy": -7.1,
   "barrier": 28.9,
   "error": 0.8,
   "type": "[1,2] shift of a group"
  },
  {
   "product": "C=COC/[Si](O)=[N+]1\\C=CO[CH-]1",
   "reaction_energy": -20.1,
   "barrier": 74.0,
   "error": 0.8
  }
 ]
}

{
 "reactant": "C=C=C(S)C=C.O=c1oooc1=O",
 "reactions_kcal_mol": [
  {
   "product": "C=CC(=S)C(=C)C1(O)OOOC1=O",
   "reaction_energy": -29.2,
   "barrier": 14.0,
   "error": 1.0,
   "type": "addition"
  },
  {
   "product": "C=C=C(C=C)[SH+]OOC(=O)C(=O)[O-]",
   "reaction_energy": 2.6,
   "barrier": 16.4,
   "error": 0.9
  },
  {
   "product": "C#C[C@@](S)(C=C)O[C@H]1OOOC1=O",
   "reaction_energy": 6.9,
   "barrier": 45.1,
   "error": 0.9,
   "type": "addition"
  },
  {
   "product": "C=C=C(S)C1COC2=C(OOO2)O1",
   "reaction_energy": 30.6,
   "barrier": 55.3,
   "error": 0.9,
   "type": "[4+2] cycloaddition"
  }
 ]
}

{
 "reactant": "NNOC(F)=C1CC1",
 "reactions_kcal_mol": [
  {
   "product": "NNC1(C(=O)F)CC1",
   "reaction_energy": -68.8,
   "barrier": 12.8,
   "error": 2.1,
   "type": "[1,3] shift of a group"
  }
 ]
}

{
 "reactant": "C/N=N\\C(C)(O)CN",
 "reactions_kcal_mol": [
  {
   "product": "CC(=O)CN.CN=N",
   "reaction_energy": 5.5,
   "barrier": 40.5,
   "error": 0.6
  },
  {
   "product": "C=N/N=C(\\C)CN.O",
   "reaction_energy": 0.8,
   "barrier": 50.1,
   "error": 0.6,
   "type": "loss of water"
  },
  {
   "product": "C=N/N=C(/C)CN.O",
   "reaction_energy": 1.7,
   "barrier": 62.6,
   "error": 0.6,
   "type": "loss of water"
  }
 ]
}

{
 "reactant": "C/N=C(\\C)P(C)C(C)C",
 "reactions_kcal_mol": [
  {
   "product": "C=CC.CN/C(C)=P/C",
   "reaction_energy": 26.2,
   "barrier": 49.9,
   "error": 0.6,
   "type": "loss of propene"
  },
  {
   "product": "C/P=C(\\C)N(C)C(C)C",
   "reaction_energy": 7.9,
   "barrier": 74.1,
   "error": 0.6,
   "type": "[1,3] shift of a group"
  },
  {
   "product": "C.C=N/C(C)=P/C(C)C",
   "reaction_energy": 23.7,
   "barrier": 92.7,
   "error": 0.7,
   "type": "loss of methane"
  }
 ]
}